Computed reactions and their energies (gas phase, electronic energies; reactants and products apart; closed-shell steps only)

C=NC1(OO)C=CCC1

| product | reaction energy (eV) |
|---|---|
| C#N.OOC1=CCCC1 | 0.26 ± 0.03 |
| C=NC1=CC=CC1.OO | 0.75 ± 0.03 |

C1CC2N=C(N1)N[SiH2]2

| product | reaction energy (eV) |
|---|---|
| C=C.N=C1N=C[SiH2]N1 | -1.06 ± 0.03 |
| C1CC2NC(=N[SiH2]2)N1 | -0.82 ± 0.03 |
| N[SiH2]C1CCN=C=N1 | -0.60 ± 0.02 |

CCN(C)C(=O)O

| product | reaction energy (eV) |
|---|---|
| CCNC.O=C=O | 0.26 ± 0.02 |
| C=C.CN=C(O)O | 1.79 ± 0.02 |
| CCO/C(O)=N/C | 1.03 ± 0.02 |
| CC/N=C(\O)OC | 1.06 ± 0.02 |
| C=C.CNC(=O)O | 0.92 ± 0.02 |
| CN1CCC1(O)O | 1.46 ± 0.02 |
| CCN=C=O.CO | 1.34 ± 0.02 |
| CCO.CN=C=O | 1.31 ± 0.02 |

C=CCP(C)O.[C-]#[N+]CC=C=O

| product | reaction energy (eV) |
|---|---|
| [C-]#[N+]C[C@@H]1C(=O)C[C@H]1CP(C)O | -1.28 ± 0.04 |
| [C-]#[N+]/C=C\C(=O)C(C)CP(C)O | -1.37 ± 0.04 |
| [C-]#[N+]C[C@@H]1[C]OC[C@@H]1CP(C)O | 0.50 ± 0.04 |
| [C-]#[N+]CCC(=O)C/C=C/P(C)O | -1.32 ± 0.04 |

C/C=C\C(O)(O)OC

| product | reaction energy (eV) |
|---|---|
| C/C=C\C(=O)O.CO | -0.16 ± 0.01 |
| C/C=C\C(=O)OC.O | -0.34 ± 0.01 |
| C=O.CCC=C(O)O | 0.73 ± 0.01 |
| CC=C=C(O)OC.O | 1.52 ± 0.01 |
| CC[C@@H]1O[C@]1(O)OC | 0.52 ± 0.01 |

COC(=O)SSCN

| product | reaction energy (eV) |
|---|---|
| COC(=O)NCSS | -0.30 ± 0.02 |
| C=N.COC(=O)SS | 1.14 ± 0.02 |
| COC1(O)NCSS1 | 0.60 ± 0.02 |
| CO.O=C1NCSS1 | 0.54 ± 0.02 |
| COC(O)=S.NC=S | 0.70 ± 0.02 |

CNC=C=C(O)/C=C(/C)O

| product | reaction energy (eV) |
|---|---|
| CN/C=C/C(O)=C\C(C)=O | -1.11 ± 0.03 |
| C[NH2+]C=C=C([O-])/C=C(/C)O | 0.98 ± 0.03 |

C=C(CC[O-])CC(C)=O

| product | reaction energy (eV) |
|---|---|
| C=C(/C=C(\C)[O-])CCO | -0.47 ± 0.02 |
| CC(=O)C[C-]1CCOC1 | 1.05 ± 0.02 |
| C=C([CH-]CO)CC(C)=O | 0.29 ± 0.02 |